Reactions found by calculation (gas phase, electronic energies; relative to separate molecules; products apart, ions in contact; closed-shell steps only)

reactant: S=C=C1CC[NH:1]C[C:2]1=[S:3]
product: S=C=C1CC[N:1]2C[C:2]12[SH:3]
bonds: broken N1–H4; formed N1–C2, S3–H4
barrier: 52.6 ± 0.6 kcal/mol
reaction energy: 21.5 ± 0.6 kcal/mol

reactant: S=C1C[NH:4][CH2:3][CH2:2]C1=[C:1]=S
product: S=C(C[N:4]=[CH2:3])C([CH:1]=S)=[CH2:2]
bonds: broken C2–C3, N4–H5; formed C1–H5
barrier: 70.8 ± 0.6 kcal/mol
reaction energy: 19.6 ± 0.6 kcal/mol

reactant: CN1OC=C(N)[C:1]1(N)[Cl:2]
product: Cn1occ(N)[c:1]1=[NH2+].[Cl-:2]
bonds: broken C1–Cl2
barrier: 4.5 ± 0.6 kcal/mol
reaction energy: -10.9 ± 0.6 kcal/mol

reactant: C[N:1]1[O:2]C=C(N)[C:3]1(N)[Cl:4]
product: C/[N:1]=[C:3](/N)C(=[NH2+])C=[O:2].[Cl-:4]
bonds: broken N1–O2, C3–Cl4
barrier: 31.8 ± 2.1 kcal/mol
reaction energy: 17.0 ± 2.1 kcal/mol

reactant: C[N:1]1[O:2]C=C(N)[C:3]1(N)[Cl:4]
product: C[N:1](/[C:3](N)=C(\N)C=[O:2])[Cl:4]
bonds: broken N1–O2, C3–Cl4; formed N1–Cl4
barrier: 32.5 ± 2.1 kcal/mol
reaction energy: -9.5 ± 0.7 kcal/mol

reactant: CO/C([NH2:1])=[C:2](/C)F
product: COC(=[NH:1])[CH:2](C)F
bonds: broken N1–H3; formed C2–H3
barrier: 55.5 ± 0.5 kcal/mol
reaction energy: -18.5 ± 0.5 kcal/mol

reactant: C/C(F)=[C:2](/[O:1]C)[NH2:3]
product: CC(F)=[C:2]=[NH:3].C[OH:1]
bonds: broken O1–C2, N3–H4; formed O1–H4
barrier: 60.4 ± 0.5 kcal/mol
reaction energy: 30.1 ± 0.5 kcal/mol

reactant: CO/C(=C(\F)[CH3:2])[NH2:1]
product: COC(C(F)=[CH2:2])=[NH:1].[H:3][H:4]
bonds: broken N1–H3, C2–H4; formed H3–H4
barrier: 64.0 ± 0.5 kcal/mol
reaction energy: 18.6 ± 0.5 kcal/mol

reactant: C/[C:3](F)=C(\N)[O:2][CH3:1]
product: C[C:3](F)(C(N)=[O:2])[CH3:1]
bonds: broken C1–O2; formed C1–C3
barrier: 67.0 ± 0.5 kcal/mol
reaction energy: -46.1 ± 0.5 kcal/mol

reactant: CO/C(N)=[C:1](/[CH3:2])[F:3]
product: COC(N)=[C:1]=[CH2:2].[FH:3]
bonds: broken C1–F3, C2–H4; formed F3–H4
barrier: 74.1 ± 0.5 kcal/mol
reaction energy: 25.0 ± 0.5 kcal/mol

reactant: CN([CH2:1]C)[OH:2]
product: C/[N+](=[CH:1]\C)[O-:2].[H:3][H:4]
bonds: broken C1–H3, O2–H4; formed H3–H4
barrier: 58.2 ± 0.4 kcal/mol
reaction energy: 33.4 ± 0.4 kcal/mol

reactant: CC[N:1]([CH3:2])[OH:3]
product: CC[N:1]=[CH2:2].[OH2:3]
bonds: broken N1–O3, C2–H4; formed O3–H4
barrier: 59.5 ± 0.3 kcal/mol
reaction energy: -20.5 ± 0.3 kcal/mol

reactant: C[CH2:1][N:2](C)[OH:3]
product: C/[CH:1]=[N:2]/C.[OH2:3]
bonds: broken C1–H4, N2–O3; formed O3–H4
barrier: 60.5 ± 0.3 kcal/mol
reaction energy: -24.6 ± 0.4 kcal/mol

reactant: CN([CH2:2][CH3:1])[OH:3]
product: C[N+](=[CH2:2])[O-:3].[CH4:1]
bonds: broken C1–C2, O3–H4; formed C1–H4
barrier: 66.1 ± 0.4 kcal/mol
reaction energy: 18.0 ± 0.4 kcal/mol

reactant: C[N:3]([CH2:2][CH3:1])[OH:4]
product: C[N:3]([CH3:1])[CH2:2][OH:4]
bonds: broken C1–C2, N3–O4; formed C1–N3, C2–O4
barrier: 87.7 ± 0.4 kcal/mol
reaction energy: -25.4 ± 0.4 kcal/mol

reactant: CN1[CH:1](C)[C:2]1=O.C[C:3]1(C)[CH2:4][B:5]1S
product: CN1[CH:1](C)[B:5](S)[C:2]1=O.C[C:3](C)=[CH2:4]
bonds: broken C1–C2, C3–B5, C4–B5; formed C1–B5, C2–B5
barrier: 13.1 ± 0.8 kcal/mol
reaction energy: -40.8 ± 0.8 kcal/mol

reactant: CC1(C)CB1[SH:3].CC1[C:1](=O)[N:2]1C
product: CC([C:1](=O)[S:3]B1CC1(C)C)[NH:2]C
bonds: broken C1–N2, S3–H4; formed C1–S3, N2–H4
barrier: 18.1 ± 0.8 kcal/mol
reaction energy: -36.8 ± 0.8 kcal/mol

reactant: CC1(C)CB1[SH:4].C[CH:1]1C(=[O:2])[N:3]1C
product: CC1(C)CB1[S:4][CH:1](C)/C([OH:2])=[N:3]/C
bonds: broken C1–N3, S4–H5; formed C1–S4, O2–H5
barrier: 23.8 ± 0.8 kcal/mol
reaction energy: -39.6 ± 0.8 kcal/mol

reactant: C=[C:1]=C(F)[CH:2]1N[N:3]1[CH3:4]
product: C=[CH:1]/C(F)=[CH:2]\N[N:3]=[CH2:4]
bonds: broken C2–N3, C4–H5; formed C1–H5
barrier: 36.2 ± 0.6 kcal/mol
reaction energy: -30.4 ± 0.6 kcal/mol

reactant: C=C=C(F)[CH:1]1N[N:2]1C
product: C=C=C(F)/[CH:1]=[NH+]/[N-:2]C
bonds: broken C1–N2
barrier: 44.5 ± 2.1 kcal/mol
reaction energy: 4.1 ± 0.6 kcal/mol

reactant: C[N:5]1[CH:3]([C:2](F)=C=[CH2:1])[NH:4]1
product: C/[N:5]=[CH:3]\[NH:4][CH2:1]C#[C:2]F
bonds: broken C2–C3, N4–N5; formed C1–N4
barrier: 54.9 ± 2.1 kcal/mol
reaction energy: -14.9 ± 0.6 kcal/mol

reactant: C=C=C(F)C1[NH:1][N:2]1[CH3:3]
product: C=C=C(F)C([NH2:1])[N:2]=[CH2:3]
bonds: broken N1–N2, C3–H4; formed N1–H4
barrier: 59.2 ± 2.1 kcal/mol
reaction energy: -28.5 ± 0.6 kcal/mol

reactant: C[N:2]1NC1C(F)=C=[CH2:1]
product: C[NH+:2]1NC1[C-](F)C#[CH:1]
bonds: broken C1–H3; formed N2–H3
barrier: 59.9 ± 0.6 kcal/mol
reaction energy: 55.8 ± 0.7 kcal/mol

reactant: C=C(F)[C:1]12[CH-][S+:2]1[O:3]2
product: C=C(F)[C:1](C=[S:2])=[O:3]
bonds: broken C1–S2, S2–O3
barrier: 24.3 ± 2.1 kcal/mol
reaction energy: -20.2 ± 0.5 kcal/mol

reactant: FC(C12O[S+]1[CH-:2]2)=[CH2:1]
product: F[C-]1C23O[S+]2[CH:2]3[CH2:1]1
bonds: formed C1–C2
barrier: 59.4 ± 0.5 kcal/mol
reaction energy: 39.0 ± 0.5 kcal/mol

reactant: C1OC1[O:5][Cl:4].OC[CH:2]([NH2:1])[SH:3]
product: C1OC1[O:5][SH:3].OC[CH:2]=[NH:1].[ClH:4]
bonds: broken N1–H6, C2–S3, Cl4–O5; formed S3–O5, H6–Cl4
barrier: 21.8 ± 0.7 kcal/mol
reaction energy: -9.3 ± 0.7 kcal/mol